Computed reactant, transition state and product (electronic energies, gas phase; ±0.03 eV)

CSCC1=CC(N)CC1 → C=C1CCC(N)C1.C=S

22
reactant, positions in Å
C 0.3 2.5 1.7
S -1.2 1.6 2.2
C -0.6 -0.1 2.0
C -0.4 -0.5 0.6
C 0.8 -0.8 0.1
C 0.7 -1.2 -1.4
N 1.6 -0.7 -2.3
C -0.8 -0.7 -1.7
C -1.5 -0.7 -0.4
H 1.1 2.3 2.4
H 0.7 2.1 0.7
H 0.1 3.5 1.7
H 0.3 -0.2 2.7
H -1.4 -0.7 2.5
H 1.7 -0.8 0.6
H 0.7 -2.3 -1.4
H 1.7 0.3 -2.2
H 2.6 -1.0 -2.1
H -0.7 0.3 -2.1
H -1.2 -1.4 -2.4
H -2.0 -1.6 -0.1
H -2.2 0.1 -0.3

22
transition state, 1.89 eV above the reactant
C 0.6 2.1 1.1
S -0.8 1.8 2.0
C -0.8 -0.5 2.2
C -0.5 -0.8 0.9
C 0.8 -0.5 0.3
C 0.7 -0.8 -1.2
N 1.6 -0.0 -2.0
C -0.8 -0.4 -1.5
C -1.6 -0.9 -0.2
H 1.5 2.2 1.6
H 0.8 0.7 0.5
H 0.4 2.6 0.1
H -0.0 -0.5 2.9
H -1.8 -0.6 2.6
H 1.6 -0.9 0.9
H 0.8 -1.8 -1.4
H 1.5 1.0 -1.8
H 2.5 -0.3 -1.9
H -0.9 0.7 -1.6
H -1.2 -0.8 -2.4
H -1.9 -1.9 -0.3
H -2.5 -0.3 -0.0

22
product, 1.19 eV relative to the reactant
C 0.2 3.1 1.1
S -1.1 2.4 1.8
C -0.7 -1.0 2.2
C -0.5 -0.8 0.9
C 0.9 -0.6 0.3
C 0.7 -0.9 -1.2
N 1.6 -0.4 -2.1
C -0.7 -0.4 -1.4
C -1.5 -0.8 -0.2
H 1.0 3.4 1.7
H 1.2 0.5 0.4
H 0.2 3.3 0.0
H 0.1 -1.0 3.0
H -1.7 -1.2 2.6
H 1.7 -1.2 0.8
H 0.7 -2.0 -1.3
H 1.7 0.6 -2.0
H 2.6 -0.7 -1.9
H -0.7 0.7 -1.5
H -1.2 -0.8 -2.3
H -1.9 -1.8 -0.3
H -2.3 -0.2 0.1

Changing bonds at start, saddle and product (Å; atoms numbered as listed): C1–H11 1.09, 1.50, 2.91; S2–C3 1.82, 2.27, 3.42; C5–H11 3.01, 1.27, 1.10